Loss of hydrogen cyanide, calculated barrier and reaction energy (electronic energies, gas phase; products apart; closed-shell steps only)

(barrier, reaction energy; kcal/mol)
C=CC(Cl)CCC=N | C#N.C=CC(Cl)CC | 101.9 ± 0.6 | 8.1 ± 0.6
CC(C)(N)CNC=N | C#N.CC(C)(N)CN | 66.8 ± 0.6 | 17.1 ± 0.6
CC(=O)C(=C=CCl)C=N | C#N.CC(=O)C=C=CCl | 100.7 ± 0.7 | 10.2 ± 0.6
CCC(C)(C=N)ON | C#N.CCC(C)ON | 95.8 ± 2.1 | 9.6 ± 0.6
CC(=O)C(=C=CCl)C=N | C#N.CC(=O)C#CCCl | 41.3 ± 0.7 | 13.4 ± 0.6
N#COCSC=O | C#N.O=CSC=O | 80.8 ± 2.1 | -2.0 ± 0.5
N=CN(O)C(=N)C=O | C#N.N/C(C=O)=N\O | 44.8 ± 0.6 | -4.1 ± 0.6
CC(=O)C(=C=CCl)C=N | C#N.CC(O)=C=C=CCl | 46.2 ± 0.7 | 28.1 ± 0.6
N=CN(O)C(=N)C=O | C#N.N=C(C=O)NO | 69.9 ± 0.6 | 9.9 ± 0.6
C=NN1CC=C1C | C#N.CC1=NCC1 | 36.6 ± 0.6 | -22.4 ± 0.5
CC(C)(C=N)C=O | C#N.CC(C)=CO | 38.7 ± 0.5 | 16.2 ± 0.5
C=NC(C)(C)CC(N)COC | C#N.COCC(N)CC(C)C | 78.6 ± 2.1 | 3.8 ± 0.8